Lowest calculated barriers found (electronic energies, gas phase; reactants and products apart; closed-shell steps only)

# CN(C)C.COCS(C)(=O)=O
1. C=S(=O)([O-])[N+](C)(C)C.COC; barrier 83 ± 2 kcal/mol, reaction energy +25 ± 1 kcal/mol